Computed reactions, easiest found (gas phase, electronic energies; products apart; ±0.6 kcal/mol)

Start: BCC(=C)OC(=C)F
* BOC(=C)F.C=C=C, reaction energy -0.8 kcal/mol, activation energy 22.8 kcal/mol
* BC=C=C.CC(=O)F, reaction energy -4.2 kcal/mol, activation energy 39.1 kcal/mol